Lowest calculated barriers found (gas phase, electronic energies; reactants and products apart; closed-shell steps only; from a machine-learned potential)

reaction, reaction energy, barrier (kcal/mol)
CC#CC1(Br)CO1>>CC#CC(=O)CBr,-26 ± 1,41 ± 1
CC#CC1(Br)CO1>>CC(Br)=C=C1CO1,8 ± 1,47 ± 1
CC#CC1(Br)CO1>>CC#CC(Br)C=O,-22 ± 1,49 ± 2
CC#CC1(Br)CO1>>Br.C=C=C=C1CO1,36 ± 1,51 ± 1
CC#CC1(Br)CO1>>CC1=C=C(Br)CO1,5 ± 1,59 ± 1
CC#CC1(Br)CO1>>C=C=C=C(Br)CO,-4 ± 1,64 ± 1
O=C(O)/N=C1/SC1=O.OCOC#CBr>>C=O.O=C=C(Br)C1(N=C(O)O)SC1=O,-39 ± 1,4 ± 1
C/N=C/OC(O)=C(C)C>>CC(C)=C=O.CNC=O,2 ± 1,12 ± 1
CC1=C(N)CC=C1O>>CC1=C(O)C=CC1N,8 ± 1,37 ± 1
CC1=C(N)CC=C1O>>CC1=C(O)CC=C1N,1 ± 1,38 ± 1
CC1=C(N)CC=C1O>>CC1=C(N)CCC1=O,-21 ± 1,54 ± 1
CCC1=COC1NC>>CC/C(C=O)=C\NC,-30 ± 1,8 ± 1
CCC1=COC1NC>>CC/C(C=O)=C/NC,-31 ± 1,13 ± 1
CCC1=COC1NC>>C=N.CCC1=COC1,26 ± 1,61 ± 1
CC(=C=NNN)OCO>>CC(C#N)(NN)OCO,-45 ± 1,15 ± 2
CC(=C=NNN)OCO>>C=O.CC(=O)/C=N\NN,-16 ± 1,31 ± 1
CC(=C=NNN)OCO>>C/C(=C/N=N/N)OCO,-31 ± 1,43 ± 1
CC(=C=NNN)OCO>>C=O.CC(O)=C=NNN,15 ± 1,49 ± 1
CC(=C=NNN)OCO>>CC#CNNN.O=CO,1 ± 1,51 ± 1
C=C1OCCC(O)(Br)O1>>Br.C=C1OCCC(=O)O1,3 ± 1,19 ± 1
C=C1OCCC(O)(Br)O1>>CC(=O)OCCC(=O)Br,-28 ± 1,33 ± 1
C=C1OCCC(O)(Br)O1>>C=C(O)OCCC(=O)Br,-2 ± 1,47 ± 1
C=C1OCCC(O)(Br)O1>>C=CC(O)(Br)OC(C)=O,-14 ± 1,60 ± 1
C=C1OCCC(O)(Br)O1>>CC(=O)OC/C=C(/O)Br,-9 ± 1,64 ± 1
CC[SiH2]CC(Br)C(C)=C=NP>>CC[SiH2]CC(Br)/C(C)=C/N=P,-6 ± 1,53 ± 1
F[C@@H]1CN2C[C@H]12.O=C=C1NS1>>O=C1[C@@H](F)[C@H]2CN2C[C@]12NS2,-65 ± 1,44 ± 1
C=C(C)[C@@]1(C)N=NC[C@@H](C)O1>>C=C(C)/C(C)=N\N=C/C(C)O,-1 ± 1,70 ± 1
C=C(C)[C@@]1(C)N=NC[C@@H](C)O1>>C=C(C)C(C)(O)/N=N\C=C\C,15 ± 1,70 ± 1
OC1CNP1>>C1=PNC1.O,8 ± 1,59 ± 1
OC1CNP1>>C=N.OC=P,24 ± 1,64 ± 2
OC1CNP1>>C1=[PH]2NC12.O,10 ± 1,77 ± 1
CC(=C=S)C1=C(N)CSPO1>>CC1=C([S-])[NH2+]C2=C1OPSC2,-3 ± 1,5 ± 1
CC(=C=S)C1=C(N)CSPO1>>C=C(N)C(=O)C(C)=C=S.P=S,28 ± 1,29 ± 1
CC(=C=S)C1=C(N)CSPO1>>C/C(C=S)=C1\OPSCC1=N,-7 ± 1,32 ± 1